[1,3] hydrogen shift: 15 computed examples (gas phase, electronic energies; closed-shell steps only; from a machine-learned potential)

barrier, reaction energy in kcal/mol
C=C(NC)C(=O)S>>C=C(NC)C(O)=S  31.2 ± 0.5  2.0 ± 0.5
CC(=O)N=C=C=CS>>CC(=O)N=C=CC=S  34.7 ± 0.6  -17.3 ± 0.6
CC(=O)N[C@@H]1CCC[C@H](OS(C)(=O)=O)C1>>C/C(O)=N\[C@@H]1CCC[C@H](OS(C)(=O)=O)C1  45.0 ± 1.1  12.5 ± 1.1
B/C(C#N)=C\CC>>B=C(C#N)CCC  45.0 ± 0.5  17.6 ± 0.5
C=C(C(N)=O)/C(C)=C/C>>C=C(C(=N)O)/C(C)=C/C  45.5 ± 0.6  10.9 ± 0.6
CSC(C)(N)C(N)=O>>CSC(C)(N)C(=N)O  47.1 ± 0.6  13.5 ± 0.6
CS/N=C(\C)C(N)=C=S>>CS/N=C(\C)C(=N)C=S  58.8 ± 2.1  -6.7 ± 0.6
C=CC/C(=C(/C)O)C(C)C>>C=CCC(C(C)=O)C(C)C  66.3 ± 0.4  -9.7 ± 0.4
CC1=C(P)CCC1C>>C[C@@H]1CCC(=P)[C@H]1C  67.2 ± 0.6  2.5 ± 0.6
C=C(C(C)=O)N(O)CC>>C=C(O)C(=C)N(O)CC  67.9 ± 0.7  9.7 ± 0.6
O=CC1=C(O)CNC1>>O=CC1CNCC1=O  68.9 ± 0.6  -0.2 ± 0.6
CS(=O)(=O)O[C@@H]1CCC[C@@H](N)C1>>C=S(=O)(O)OC1CCCC(N)C1  71.0 ± 0.8  49.0 ± 0.8
C#CC1(C)C(=O)CP1C>>C#CC1(C)C(O)=CP1C  71.5 ± 0.7  11.9 ± 0.6
CS(=O)(=O)OC1CCCCC1>>C=S(=O)(O)OC1CCCCC1  74.1 ± 0.8  48.5 ± 0.8
C=CC(C=O)S/C=C/C#CC>>CC#C/C=C/S/C(C=O)=C\C  81.9 ± 0.8  -6.7 ± 0.8